Loss of chloride, calculated reaction energy and barrier (gas phase, electronic energies; products in contact; closed-shell steps only; ±0.03 eV)

(reaction energy, barrier; eV)
CSC([O-])(CCl)OO | CSCC(=O)OO.[Cl-] | -1.07 | 0.22
CC(=O)/C=C(\[O-])CCCl | CC(=O)C1CCC1=O.[Cl-] | -0.19 | 1.45
CC(Cl)C(N)(O)O | CC1[NH2+]C1(O)O.[Cl-] | 1.37 | 1.62
CC/C(=C(/Cl)CN)N(C)N | CCC(/C=C/N)=[N+](/C)N.[Cl-] | -0.60 | 2.69
C=c1nc(N)/c(=C(/C)Cl)s1 | C=C=NC(=[NH2+])C1=C(C)S1.[Cl-] | 3.29 | 3.73